Calculated reaction energies (gas phase, no zero-point energy; products apart; closed-shell steps only; machine-learned potential, ±0.6 kcal/mol)

Reactant: COC(=O)N1C=CNC=C1
Product: COC(=O)[N+]1=CCN=C[CH-]1
Reaction energy: 26.8 kcal/mol

Reactant: COC(=O)N1C=CNC=C1
Product: C#C.COC(=O)/N=C/C=N
Reaction energy: 56.3 kcal/mol

Reactant: COC(=O)N1C=CNC=C1
Product: C=O.O[C]N1C=CNC=C1
Reaction energy: 64.9 kcal/mol

Reactant: CPC(N)(O)NC(C)C
Product: CPC(=O)NC(C)C.N
Reaction energy: -11.6 kcal/mol

Reactant: CPC(N)(O)NC(C)C
Product: CP/C(N)=N\C(C)C.O
Reaction energy: 1.3 kcal/mol

Reactant: CPC(N)(O)NC(C)C
Product: CP/C(O)=N/C(C)C.N
Reaction energy: 5.6 kcal/mol

Reactant: CC(=N)OC#CC(C)S
Product: CC#N.CC(S)C=C=O
Reaction energy: -23.6 kcal/mol

Reactant: OC1=NC(Cl)CP1O
Product: OP1CC=NC1(O)Cl
Reaction energy: 5.5 kcal/mol

Reactant: OC1=NC(Cl)CP1O
Product: O=C1NC(Cl)CP1O
Reaction energy: -10.8 kcal/mol

Reactant: OC1=NC(Cl)CP1O
Product: C=C/N=C(/O)P(O)Cl
Reaction energy: 0.7 kcal/mol

Reactant: OC1=NC(Cl)CP1O
Product: O=C=NC(Cl)CPO
Reaction energy: 5.0 kcal/mol